Retro-[3+2] cycloaddition, calculated (electronic energies, gas phase; products apart; closed-shell steps only)

barrier, reaction energy in kcal/mol
CSC1CCN=N1 | C/[S+]=C/N=[N-].C=C | 51.1 ± 0.5 | 45.0 ± 0.5
BrC1CCN=N1 | C=CBr.C=[N+]=[N-] | 52.0 ± 0.4 | 38.3 ± 0.4
Clc1ccc(C2CCN=N2)cc1 | C=C.N#[N+][CH-]c1ccc(Cl)cc1 | 48.8 ± 0.9 | 34.7 ± 0.8
FC(F)C1CCN=N1 | C=CC(F)F.C=[N+]=[N-] | 52.2 ± 0.6 | 38.7 ± 0.6
COCC1CCN=N1 | C=CCOC.C=[N+]=[N-] | 54.0 ± 0.6 | 39.8 ± 0.6
FC(F)C1CCN=N1 | C=C.N#[N+][CH-]C(F)F | 55.0 ± 0.6 | 41.4 ± 0.6
OCCC1CCN=N1 | C=C.N#[N+][CH-]CCO | 55.2 ± 0.6 | 41.8 ± 0.6
C=CC1CCN=N1 | C=C.C=C[CH-][N+]#N | 49.2 ± 0.5 | 34.1 ± 0.5